Easiest reactions found, calculated (gas phase, no zero-point energy; relative to separate molecules; products apart, ions in contact; closed-shell steps only)

product, barrier, reaction energy (kcal/mol)

Reactions of C#N.O=[N+]([O-])/C=C\CCO
[O-][N+]1=CC(CCO)N=CO1	31.1 ± 0.7	-9.0 ± 0.7  ([4+2] cycloaddition)
O=NO.[CH]N=C=CCCO	74.7 ± 0.7	54.0 ± 0.7

Reactions of N=CC(=N)CC(=O)Cl
N=CC(=N)/C=C(\O)Cl	39.0 ± 0.6	5.0 ± 0.6
N=C1C=NC(O)(Cl)C1	46.8 ± 0.6	-1.6 ± 0.6
Cl.N=CC(=N)C=C=O	54.8 ± 0.6	23.1 ± 0.6  (loss of hydrogen chloride)
N=C/C(N)=C\C(=O)Cl	55.5 ± 0.6	-7.4 ± 0.6  ([1,3] hydrogen shift)
N=C/C(N)=C/C(=O)Cl	58.0 ± 0.6	-7.5 ± 0.6  ([1,3] hydrogen shift)
N=CC(=N)/C=C(/O)Cl	72.2 ± 0.6	19.3 ± 0.6  ([1,3] hydrogen shift)
N=C1CC(Cl)OC1=N	81.6 ± 0.6	-2.7 ± 0.6
N=CC(=N)C(=O)CCl	86.8 ± 0.6	12.2 ± 0.6
N=CC(=N)CCl.[C-]#[O+]	87.3 ± 0.6	13.2 ± 0.6  (loss of carbon monoxide)
CC(=O)Cl.N#CC=N	98.2 ± 0.7	11.0 ± 0.6
C#N.N=CCC(=O)Cl	104.4 ± 2.1	13.3 ± 0.6  (loss of hydrogen cyanide)

Reactions of CC=C=C(O)/C=C\F
CC#C/C(O)=C\CF	46.0 ± 0.6	-4.5 ± 0.6  ([1,5] hydrogen shift)
C=CC1=C(O)C1CF	53.6 ± 0.6	15.8 ± 0.6
C/C=C1/C(=O)CC1F	79.5 ± 2.1	-23.8 ± 0.6
C.C#CC(=O)/C=C\F	81.8 ± 0.6	14.8 ± 0.6  (loss of methane)
C#C/C(O)=C\C(C)F	82.7 ± 0.6	-2.8 ± 0.6  ([1,5] shift of a group)

Reactions of C=C/C=N/C(C)N(C)O
C=C[C@H]1CN(O)[C@@H](C)N1	59.8 ± 2.1	-9.4 ± 0.6
C=C/C=N/C(C)=N\C.O	60.8 ± 0.6	-27.9 ± 0.7  (loss of water)
C=C/C=N/C(C)=N/C.O	63.2 ± 0.6	-26.4 ± 0.6  (loss of water)
C=CC=[N+]=CC.CN[O-]	98.0 ± 2.1	41.6 ± 2.1

Reactions of C=CC(CC)[BH-]1C[SH+]1
CCC1C(C)[B-]12C[SH+]2	29.6 ± 0.6	11.1 ± 0.6
C=CC(CC)B(C)S	43.0 ± 0.6	-31.1 ± 0.6
C=CC(CC)CBS	44.2 ± 0.6	-21.0 ± 0.6
C/C=C/BCS.C=C	54.6 ± 0.6	20.4 ± 0.6  (loss of ethylene)

Reactions of CCC(=O)C(C)C(=O)C(N)=O
CCC1=C(C)C(=O)C(N)(O)O1	41.1 ± 0.8	11.5 ± 0.8
CCC(=O)C(C)C(=O)C(=N)O	53.2 ± 0.8	14.7 ± 0.8  ([1,3] hydrogen shift)
CC[C@]1(O)OC(=N)C(=O)[C@H]1C	55.3 ± 0.8	12.8 ± 0.8
C/C=C(/O)C(C)C(=O)C(N)=O	72.9 ± 0.8	12.1 ± 0.8  ([1,3] hydrogen shift)
CC.CC1C(=O)NC(=O)C1=O	89.0 ± 0.8	5.6 ± 0.8  (loss of ethane)

Reactions of C/N=C1\CC1N.CC1(C=O)CN1
CN[C@]1(N2C[C@]2(C)C=O)C[C@H]1N	44.1 ± 0.8	-24.0 ± 0.8  (addition)

Reactions of O=C(CS)C(S)CO
OC[C@H]1S[C@]1(O)CS	36.9 ± 0.6	6.9 ± 0.6
OC[C@H](S)[C@]1(O)CS1	40.7 ± 0.6	10.6 ± 0.6
OC/C(S)=C(\O)CS	53.1 ± 0.6	8.0 ± 0.6
OCC(S)/C(O)=C/S	70.4 ± 0.6	6.2 ± 0.6  ([1,3] hydrogen shift)
CS.O=C1SC1CO	70.8 ± 0.6	27.1 ± 0.6  (loss of methanethiol)
O=CCC(=O)CS.S	75.6 ± 0.6	11.9 ± 0.6  (loss of hydrogen sulfide)
O=CCS.OCC=S	78.5 ± 2.1	28.8 ± 0.6